Calculated reaction energies (gas phase, no zero-point energy; relative to separate molecules; products apart, ions in contact; machine-learned potential, ±0.8 kcal/mol)

CC(C)(O)CF.Clc1ncno1

| product | reaction energy (kcal/mol) | kind |
|---|---|---|
| CC(C)(CF)Oc1ncno1.Cl | -8 |  |
| CC(C)(CF)OC1(Cl)NC=NO1 | +1 | addition |
| CC(C)(CF)OC1N=C(Cl)ON1 | +10 | addition |
| C[C@@](O)(CF)C[C@]1(Cl)NC=NO1 | -7 | addition |

CC1(OC(=O)C#N)C=CC1

| product | reaction energy (kcal/mol) | kind |
|---|---|---|
| CC1=CC(OC(=O)C#N)C1 | -2 | [3,3] sigmatropic shift |
| C=C/C=C(\C)OC(=O)C#N | -8 | ring opening |
| CC1=CC=C1.N#CC(=O)O | +53 |  |
| C[C@@]12C=C[C@@H]1O[C@@H](C#N)O2 | +12 |  |

CC=C1COC1.FSCCBr

| product | reaction energy (kcal/mol) | kind |
|---|---|---|
| CC=C1C[O+](SCCBr)C1.[F-] | +47 | substitution at sulfur |